Calculated reaction energies (gas phase, electronic energies; products apart; ±0.6 kcal/mol)

Reactant: CC/C(=N\C)C(C)(C)N=O
Product: CC(C)=NO.CC=C=NC
Reaction energy: 12.7 kcal/mol

Reactant: CC/C(=N\C)C(C)(C)N=O
Product: C=NC1(CC)N(O)C1(C)C
Reaction energy: 5.8 kcal/mol

Reactant: CC/C(=N\C)C(C)(C)N=O
Product: C.C=NC(=C)C(C)(C)N=O
Reaction energy: 20.9 kcal/mol

---

Reactant: C[C@H](O)O[C@@]1(O)CN1
Product: CC(O)OC(=O)CN
Reaction energy: -36.0 kcal/mol

Reactant: C[C@H](O)O[C@@]1(O)CN1
Product: CC=O.OC1(O)CN1
Reaction energy: 14.9 kcal/mol

Reactant: C[C@H](O)O[C@@]1(O)CN1
Product: CC(O)O.O=C1CN1
Reaction energy: 17.8 kcal/mol

Reactant: C[C@H](O)O[C@@]1(O)CN1
Product: CNC(=O)OC(C)O
Reaction energy: -44.9 kcal/mol

Reactant: C[C@H](O)O[C@@]1(O)CN1
Product: CC(O)O.OC1=NC1
Reaction energy: 25.8 kcal/mol

---

Reactant: CC/C=C(\C)C1=C(C)N1
Product: C=C1N/C1=C(\C)CCC
Reaction energy: -12.4 kcal/mol

Reactant: CC/C=C(\C)C1=C(C)N1
Product: CCC/C(C)=C1N=C/1C
Reaction energy: -18.6 kcal/mol

Reactant: CC/C=C(\C)C1=C(C)N1
Product: CC/C=C(\C)C1N=C1C
Reaction energy: -27.0 kcal/mol